Isomers, calculated energies in kcal/mol (electronic energies, gas phase; best shapes found; ±0.5 kcal/mol)

| isomer | energy |
|---|---|
| COP(=O)(Cc1ccco1)OC | 0.0 |
| COP(O)(=Cc1ccco1)OC | 34.0 |
| COP(=O)(C=C=C/C=C\O)OC | 36.2 |
| COP1(O)(OC)CC2=C1C=CO2 | 55.8 |

---

| isomer | energy |
|---|---|
| CB(C)C[N+](=O)[O-] | 0.0 |
| CB(C)CON=O | 5.4 |
| CB(C)/C=[N+](/[O-])O | 10.0 |

---

| isomer | energy |
|---|---|
| O=C1C=N[SiH2]C1 | 0.0 |
| [O-]C1=C[NH+]=[SiH]C1 | 24.1 |
| O=C1CN=[SiH]C1 | 26.5 |

---

| isomer | energy |
|---|---|
| CC(C)(N)C#CP | 0.0 |
| CC(C)(N)C1=CP1 | 2.5 |
| CC1(C)N/C1=C/P | 8.6 |
| C/C(N)=C(\C)C#[PH2] | 25.0 |
| CC(C)([NH3+])C#C[PH-] | 39.9 |
| CC1(C)[C-]=C(P)[NH2+]1 | 55.3 |

---

| isomer | energy |
|---|---|
| O=C(C/N=c1/ocno1)N=C=S | 0.0 |
| O=C(N=C=S)[C@H]1N[C@]12OC=NO2 | 22.5 |
| O=C1N=C2S[C@]3(N[C@@H]12)OC=NO3 | 32.8 |
| [O-]/C(=C/[NH+]=c1/ocno1)N=C=S | 34.0 |

---

| isomer | energy |
|---|---|
| CC(C)=C(Cl)C=O | 0.0 |
| C=C(C)/C(Cl)=C\O | 8.9 |
| CC1=C(Cl)C(O)C1 | 14.3 |